Computed reactions and their energies (electronic energies, gas phase; relative to separate molecules; products apart, ions in contact; closed-shell steps only)

From C=C1NC1(F)NC

| product | reaction energy (kJ/mol) | kind |
|---|---|---|
| C=C([NH-])/C(F)=[NH+]/C | 5 ± 2 | ring opening |
| C=C1N=C1NC.F | 35 ± 2 | loss of hydrogen fluoride |
| C=C1N/C1=N\C.F | 73 ± 2 | loss of hydrogen fluoride |


From C/C=C(\N)[C@H]1C=C(Cl)[C@H](C)[SiH2]1

| product | reaction energy (kJ/mol) | kind |
|---|---|---|
| CC[C@@]1(N)[C@H]2C=C(Cl)[C@H](C)[Si@H]21 | 85 ± 3 |  |
| C[C@H]1C(=N)[C@H]2C[C@]1(Cl)[C@H](C)[SiH2]2 | -61 ± 3 |  |
| C=C[C@@]1(N)[C@H]2[C@H](Cl)[C@H](C)[SiH2][C@H]21 | 67 ± 3 |  |
| C=C[C@]1(N)[C@H]2[C@H](Cl)[C@H](C)[SiH2][C@H]21 | 52 ± 3 |  |
| CCC(=N)[C@H]1C=C(Cl)[C@H](C)[SiH2]1 | -13 ± 3 |  |


From C[C@]1(Cl)C[C@H](N)CS1

| product | reaction energy (kJ/mol) | kind |
|---|---|---|
| CC1=CC(N)CS1.Cl | 63 ± 2 | loss of hydrogen chloride |
| C=C1CC(N)CS1.Cl | 73 ± 2 | loss of hydrogen chloride |
| C=C(Cl)CC(N)CS | 77 ± 2 |  |
| C/C(Cl)=C/C(N)CS | 73 ± 2 |  |
| N[C@@H]1CSC[C@@H](Cl)C1 | -9 ± 2 |  |


From CNC(Cl)C(CO)CO

| product | reaction energy (kJ/mol) | kind |
|---|---|---|
| C/N=C\C(CO)CO.Cl | 83 ± 3 | loss of hydrogen chloride |
| C[NH2+]C=C(CO)CO.[Cl-] | 34 ± 3 | loss of chloride |
| C=C(CO)C(Cl)NC.O | 54 ± 3 | loss of water |
| C=O.CNC(Cl)CCO | 78 ± 3 | loss of formaldehyde |


From C[C@H]1C(=N)[Si@@]1(F)[C@H](C)S

| product | reaction energy (kJ/mol) | kind |
|---|---|---|
| C[C@@H](C=N)[Si@@]1(F)S[C@H]1C | -175 ± 3 |  |
| C=C[Si@@](F)(C=N)[C@H](C)S | -104 ± 3 |  |
| CC[Si@@](F)(C#N)[C@H](C)S | -241 ± 3 |  |


From C=CCCC1=NC=NCC1F

| product | reaction energy (kJ/mol) | kind |
|---|---|---|
| C=CCN1C=NCC(F)C1=C | 9 ± 3 | [3,3] sigmatropic shift |
| C=CCCC(=C/F)/N=C\N=C | 107 ± 3 | ring opening |
| C=CCCc1ccncn1.F | -77 ± 3 | loss of hydrogen fluoride |
| F[C@H]1C=N[C@@H]2CCCCC1=N2 | 41 ± 3 |  |
| F[C@H]1C=N[C@H]2CCCCC1=N2 | 38 ± 3 |  |


From CCC(Br)(CO)CO

| product | reaction energy (kJ/mol) | kind |
|---|---|---|
| Br.CC=C(CO)CO | 102 ± 2 | loss of hydrogen bromide |
| CCC(O)(CO)CBr | -9 ± 2 |  |
| C=O.CCC(Br)CO | 88 ± 2 | loss of formaldehyde |


From N#CN1CNC(S)C1=O

| product | reaction energy (kJ/mol) | kind |
|---|---|---|
| N#CN1C[NH2+]C([S-])C1=O | 109 ± 3 | [1,3] hydrogen shift |
| N#CN1CN[C@H]2S[C@]21O | 81 ± 3 |  |
| N#CN1CN=CC1=O.S | 48 ± 3 | loss of hydrogen sulfide |
| N#CNCNC1SC1=O | 95 ± 3 |  |


From CCC/C(C)=C(/C)COC

| product | reaction energy (kJ/mol) | kind |
|---|---|---|
| C=C(C)C(C)CCC.C=O | 34 ± 2 | loss of formaldehyde |
| C.CCC/C(C)=C(/C)C=O | -26 ± 2 | loss of methane |


From C=C1CC1CC.CP(S)CC=S

| product | reaction energy (kJ/mol) | kind |
|---|---|---|
| CC[C@H]1C=C1C[C@@H](S)CP(C)S | -43 ± 4 | addition |
| CC[C@H]1C[C@@]1(C)SP(C)CC=S | -148 ± 4 | addition |
| CC[C@H]1C[C@]1(C)SP(C)CC=S | -149 ± 4 | addition |


From CN(C)[Si](C)(C)C1(C)CCN1

| product | reaction energy (kJ/mol) | kind |
|---|---|---|
| C.CN(C)[Si](C)(C)C1=NCC1 | 56 ± 3 | loss of methane |


From COC1=NCC(=C=O)O1

| product | reaction energy (kJ/mol) | kind |
|---|---|---|
| CN1CC(=C=O)OC1=O | -88 ± 3 | [1,3] shift of a group |
| COc1ncc(C=O)o1 | -112 ± 3 | [1,3] hydrogen shift |